[1,2] shift of a group, calculated (gas phase, electronic energies; closed-shell steps only)

barrier, reaction energy in kcal/mol
CSCCCO[N+](=O)[O-]>>CSCCCOON=O  59.0 ± 2.1  31.7 ± 0.6
O=CCCC[N+](=O)[O-]>>O=CCCCON=O  64.8 ± 0.6  2.9 ± 0.6
COCCCC[N+](=O)[O-]>>COCCCCON=O  66.4 ± 0.7  3.3 ± 0.6
CSC(C)P(C)F>>CC=P(C)(F)SC  66.7 ± 2.1  8.4 ± 0.5
CCC[N+](=O)[O-]>>CCCON=O  64.8 ± 0.5  3.0 ± 0.4
CS(=O)(=O)CCC[N+](=O)[O-]>>CS(=O)(=O)CCCON=O  65.5 ± 0.7  2.5 ± 0.7